Calculated start, saddle point and product (gas phase, no zero-point energy; machine-learned potential, ±0.7 kcal/mol)

O=C=CSC1(C=O)CC1=O → O=C=CSC1=COC(=O)C1 ([1,3] shift of a group)

Start (Å)
O -1.6 3.3 -1.3
C -1.8 2.2 -0.9
C -1.9 1.0 -0.4
S -0.9 0.7 1.1
C 0.4 -0.2 0.4
C 1.6 0.5 -0.2
O 2.7 0.1 -0.2
C 0.8 -1.6 1.1
C 0.1 -1.6 -0.2
O -0.5 -2.1 -1.1
H -2.6 0.3 -0.8
H 1.4 1.5 -0.5
H 1.9 -1.8 1.0
H 0.3 -1.9 2.0

Saddle point (Å), 12.6 kcal/mol above the start
O -1.8 2.9 -1.6
C -1.9 1.9 -0.9
C -2.0 0.9 -0.2
S -0.9 0.8 1.2
C 0.5 0.0 0.7
C 1.6 0.6 -0.0
O 2.5 -0.1 -0.5
C 0.8 -1.5 1.0
C 0.4 -1.6 -0.4
O 0.0 -1.8 -1.5
H -2.7 0.1 -0.3
H 1.6 1.7 -0.2
H 1.8 -1.8 1.2
H 0.0 -1.9 1.6

Product (Å), -39.1 kcal/mol from the start
O -2.6 2.9 -0.7
C -2.3 2.0 0.1
C -2.0 1.0 0.9
S -0.3 1.1 1.5
C 0.5 0.2 0.4
C 1.6 0.6 -0.4
O 2.2 -0.4 -1.1
C 0.4 -1.3 0.1
C 1.5 -1.6 -0.9
O 1.8 -2.6 -1.4
H -2.7 0.3 1.2
H 2.0 1.6 -0.4
H 0.5 -1.9 1.0
H -0.6 -1.6 -0.4

Changing bonds at start, saddle and product (Å; atoms numbered as listed): C5–C9 1.50, 1.98, 2.35; O7–C9 3.09, 2.65, 1.39